Calculated start, saddle point and product (electronic energies, gas phase; ±2 kJ/mol)

COCN(C)C(C)C → C=O.CC(C)N(C)C (loss of formaldehyde)

Start (Å)
C -0.870 -2.488 1.351
O -1.521 -1.689 0.382
C -1.393 -0.319 0.647
N -0.033 0.142 0.495
C 0.177 1.402 1.185
C 0.405 0.131 -0.909
C -0.084 1.324 -1.727
C 1.920 0.006 -0.980
H -1.302 -2.318 2.342
H 0.198 -2.270 1.389
H -1.026 -3.523 1.066
H -1.702 -0.097 1.676
H -2.092 0.169 -0.042
H 0.031 1.252 2.255
H -0.497 2.205 0.859
H 1.200 1.740 1.034
H -0.029 -0.778 -1.328
H -1.161 1.464 -1.638
H 0.143 1.172 -2.782
H 0.407 2.246 -1.413
H 2.249 -0.083 -2.015
H 2.255 -0.868 -0.427
H 2.406 0.886 -0.556

Saddle point (Å), 289 kJ/mol above the start
C 0.058 -1.804 1.350
O -1.757 -1.696 0.436
C -1.754 -0.363 0.589
N -0.330 0.017 0.481
C 0.140 1.125 1.293
C 0.154 -0.008 -0.919
C -0.254 1.238 -1.699
C 1.659 -0.208 -1.006
H -0.452 -1.773 2.302
H 1.069 -1.409 1.418
H 0.040 -2.780 0.886
H -2.082 0.000 1.580
H -2.344 0.155 -0.181
H -0.285 1.027 2.289
H -0.141 2.099 0.885
H 1.225 1.083 1.373
H -0.346 -0.879 -1.343
H -1.324 1.427 -1.633
H -0.001 1.102 -2.749
H 0.278 2.122 -1.346
H 1.943 -0.298 -2.054
H 1.983 -1.111 -0.494
H 2.203 0.643 -0.595

Product (Å), 35 kJ/mol from the start
C 0.226 -1.234 1.317
O -2.669 -1.896 0.089
C -2.720 -0.748 0.458
N -0.095 -0.022 0.584
C 0.375 1.142 1.314
C 0.353 -0.093 -0.815
C -0.177 1.087 -1.618
C 1.865 -0.221 -0.997
H -0.268 -1.205 2.289
H 1.303 -1.358 1.495
H -0.147 -2.101 0.774
H -2.669 -0.474 1.521
H -2.865 0.082 -0.247
H -0.099 1.152 2.295
H 0.096 2.058 0.798
H 1.462 1.146 1.470
H -0.115 -1.000 -1.208
H -1.241 1.232 -1.440
H -0.030 0.903 -2.680
H 0.345 2.010 -1.370
H 2.102 -0.307 -2.057
H 2.262 -1.103 -0.497
H 2.386 0.657 -0.613

Bond lengths, start to saddle to product (Å; atoms in order): C1–O2 1.41, 2.04, 3.21; C3–N4 1.44, 1.48, 2.73; C1–N4 2.89, 2.05, 1.45


CNCCNC#N → C=CNC.N=C=N

Start (Å)
C 0.172 1.908 1.334
N -0.448 0.712 0.788
C -0.023 0.452 -0.572
C -0.634 -0.818 -1.125
N -0.225 -2.002 -0.360
C 1.087 -2.192 -0.172
N 2.225 -2.315 0.023
H 1.246 1.748 1.407
H -0.209 2.088 2.336
H 0.003 2.808 0.728
H -1.454 0.808 0.815
H -0.268 1.268 -1.268
H 1.065 0.358 -0.572
H -0.360 -0.912 -2.179
H -1.722 -0.769 -1.061
H -0.725 -2.847 -0.582

Saddle point (Å), 227 kJ/mol above the start
C 0.449 1.715 1.413
N -0.617 0.910 0.832
C -0.306 0.423 -0.482
C -1.102 -0.606 -0.992
N -0.063 -2.507 -0.747
C 1.040 -1.984 -0.398
N 1.786 -1.135 -0.004
H 1.317 1.083 1.587
H 0.116 2.112 2.370
H 0.756 2.554 0.776
H -1.477 1.440 0.809
H 0.071 1.145 -1.214
H 0.872 -0.193 -0.284
H -1.174 -0.744 -2.060
H -1.884 -1.028 -0.381
H -0.054 -2.888 -1.686

Product (Å), 39 kJ/mol from the start
C 0.546 2.122 0.936
N -0.164 0.945 0.452
C -0.208 0.786 -0.938
C -1.227 0.270 -1.627
N -0.103 -3.730 0.173
C 0.465 -2.699 0.528
N 1.042 -1.764 1.051
H 1.562 2.107 0.546
H 0.602 2.088 2.021
H 0.073 3.059 0.631
H -1.084 0.862 0.861
H 0.715 1.060 -1.435
H 0.674 -0.819 0.921
H -1.134 0.107 -2.689
H -2.153 -0.013 -1.146
H 0.124 -4.086 -0.744

Bond lengths, start to saddle to product (Å; atoms in order): C3–H13 1.09, 1.34, 2.61; C4–N5 1.47, 2.18, 4.53; N7–H13 2.97, 1.34, 1.02